Isomers by computed energy, kcal/mol (electronic energies, gas phase; best shapes found; from a machine-learned potential, ±0.7 kcal/mol)

| isomer | energy |
|---|---|
| CC(N)(O)C(=O)CON | 0.0 |
| CC(N)(O)/C(O)=C\ON | 14.2 |
| C[C@@]1(O)N[C@]1(O)CON | 24.8 |

| isomer | energy |
|---|---|
| CNC/C(O)=C\CN=C=O | 0.0 |
| CNC/C(O)=C1\CNC1=O | 5.4 |
| CNCC(=O)C(=C=O)CN | 8.4 |
| CNCC(=O)C1=C(O)NC1 | 18.0 |